Loss of ethane, calculated (gas phase, electronic energies; products apart; closed-shell steps only; from a machine-learned potential, ±3 kJ/mol)

barrier, reaction energy in kJ/mol
CCC/N=C(\C)CNO | C=NC(=C)CNO.CC | 341 | 113
CCOC(C)C(=O)CCl | CC.CC(=O)C(=O)CCl | 355 | 15
C=C(N)C(=O)NCCC | C=NC(=O)C(=C)N.CC | 419 | 145
CC[C@](C)(N)[C@@H](C)Cl | CC.CC(=N)C(C)Cl | 426 | 70
CCC(C)/C=C(/C)F | CC.CC=C=C(C)F | 516 | 161